Calculated barriers (electronic energies, gas phase)

O=C(C(CCO)[O-:2])[CH3:1]>>[O-]C(C(CCO)[OH:2])=[CH2:1]
broken C1-H3; formed O2-H3
activation energy 100 ± 1 kJ/mol

CC(=O)C([O-:1])[CH2:2]CO>>CC(=O)C([OH:1])[CH-:2]CO
broken C2-H3; formed O1-H3
activation energy 192 ± 1 kJ/mol

CC(=O)[CH:1](CCO)[O-:2]>>C/C([O-])=[C:1](/CCO)[OH:2]
broken C1-H3; formed O2-H3
activation energy 203 ± 1 kJ/mol

N#Cc1ccc([CH2:1]C(=O)C[O-:2])cc1>>N#Cc1ccc(/[CH:1]=C(\[O-])C[OH:2])cc1
broken C1-H3; formed O2-H3
activation energy 39 ± 4 kJ/mol

N#Cc1ccc(CC(=O)C[O-:1])[cH:2]c1>>N#Cc1ccc(CC(=O)C[OH:1])[c-:2]c1
broken C2-H3; formed O1-H3
activation energy 40 ± 4 kJ/mol

N#Cc1ccc([CH2:1]C(=O)C[O-:2])cc1>>N#Cc1ccc(/[CH:1]=C(/[O-])C[OH:2])cc1
broken C1-H3; formed O2-H3
activation energy 41 ± 4 kJ/mol

N#Cc1ccc(CC(=O)C[O-:1])[cH:2]c1>>N#CC1=C[CH:2]2C(=C[CH-]1)CC(=O)C[O:1]2
formed O1-C2
activation energy 59 ± 4 kJ/mol

CC(=O)O[CH2:1]C(=O)C(N(C)C)[O-:2]>>CC(=O)O/[CH:1]=C(\[O-])C(N(C)C)[OH:2]
broken C1-H3; formed O2-H3
activation energy 72 ± 4 kJ/mol

CC(=O)OC[C:1](=O)[CH:2]([O-])N(C)C>>CC(=O)OC[C-:1]=O.CN(C)[CH:2]=O
broken C1-C2
activation energy 101 ± 4 kJ/mol

O=C(C[O-:2])[CH2:1]c1ccncc1>>[O-]/C(C[OH:2])=[CH:1]\c1ccncc1
broken C1-H3; formed O2-H3
activation energy 39 ± 3 kJ/mol

O=C(C[O-:2])[CH2:1]c1ccncc1>>[O-]/C(C[OH:2])=[CH:1]/c1ccncc1
broken C1-H3; formed O2-H3
activation energy 42 ± 3 kJ/mol

O=C(Cc1ccn[cH:2]c1)C[O-:1]>>O=C1CC2=C[CH:2]([N-]C=C2)[O:1]C1
formed O1-C2
activation energy 165 ± 3 kJ/mol

O=C(Cc1ccncc1)[CH2:1][O-:2]>>[O-]/C(Cc1ccncc1)=[CH:1]/[OH:2]
broken C1-H3; formed O2-H3
activation energy 181 ± 3 kJ/mol

CC(=O)C[CH2:1]C(=O)[C@@H]([C@@H]1CO1)[O-:2]>>CC(=O)C/[CH:1]=C(/[O-])[C@@H]([C@@H]1CO1)[OH:2]
broken C1-H3; formed O2-H3
activation energy 91 ± 2 kJ/mol

CC(=O)CCC(=O)[C@@H]([C@H]1O[CH2:2]1)[O-:1]>>CC(=O)CCC(=O)[C@@H]([C@H]1O[CH-:2]1)[OH:1]
broken C2-H3; formed O1-H3
activation energy 102 ± 2 kJ/mol

CC(=O)CCC(=O)[C@@H]([C@@H]1[CH2:2][O:3]1)[O-:1]>>CC(=O)CCC(=O)[C@H]1[C@@H]([O-:3])[CH2:2][O:1]1
broken C2-O3; formed O1-C2
activation energy 157 ± 2 kJ/mol

CC(=O)CCC(=O)[C@H]([O-:1])[C@@H:2]1CO1>>CC(=O)CCC(=O)C([OH:1])[C-:2]1CO1
broken C2-H3; formed O1-H3
activation energy 163 ± 2 kJ/mol

CC(=O)CCC(=O)[C@H:1]([O-])[C@@H:2]1[CH2:3][O:4]1>>CC(=O)CCC(=O)[CH:1]([O-])[CH2:3][CH:2]=[O:4]
broken C1-C2, C3-O4; formed C1-C3
activation energy 179 ± 9 kJ/mol

CC(=O)CCC(=O)[C@H]([O-:1])[C@H:2]1O[CH2:3]1>>CC(=O)CCC(=O)C1[O:1][CH2:3]O[CH-:2]1
broken C2-C3; formed O1-C3
activation energy 236 ± 2 kJ/mol

O=C(O)CC(C(=O)[CH3:1])[O-:2]>>O=C(O)CC(C([O-])=[CH2:1])[OH:2]
broken C1-H3; formed O2-H3
activation energy 69 ± 2 kJ/mol

CC(=O)C([O-:1])[CH2:2]C(=O)O>>CC(=O)C([OH:1])/[CH:2]=C(\[O-])O
broken C2-H3; formed O1-H3
activation energy 114 ± 2 kJ/mol

CC(=O)C([O-:1])[CH2:2]C(=O)O>>CC(=O)C([OH:1])/[CH:2]=C(/[O-])O
broken C2-H3; formed O1-H3
activation energy 117 ± 2 kJ/mol

CC(=O)[CH:1](CC(=O)O)[O-:2]>>C/C([O-])=[C:1](/CC(=O)O)[OH:2]
broken C1-H3; formed O2-H3
activation energy 188 ± 2 kJ/mol

O=C(C(c1ccncc1)[O-:2])[CH2:1]S>>[O-]/C(C(c1ccncc1)[OH:2])=[CH:1]\S
broken C1-H3; formed O2-H3
activation energy 57 ± 4 kJ/mol

O=[C:1](CS)[CH:2]([O-])[c:3]1ccncc1>>O=[CH:2][C:1]([O-])(CS)[c:3]1ccncc1
broken C2-C3; formed C1-C3
activation energy 75 ± 4 kJ/mol

O=C(CS)C(c1ccnc[cH:2]1)[O-:1]>>O=C(CS)C(C1=[C:2]=C[N-]C=C1)[OH:1]
broken C2-H3; formed O1-H3
activation energy 85 ± 4 kJ/mol

O=C(CS)[CH:1](c1ccncc1)[O-:2]>>[O-]/C(CS)=[C:1](\c1ccncc1)[OH:2]
broken C1-H3; formed O2-H3
activation energy 158 ± 4 kJ/mol

O=C(C(c1ccncc1)[O-:2])[CH2:1][SH:3]>>[O-]C(C(c1ccncc1)[O:2][SH:3])=[CH2:1]
broken C1-S3; formed O2-S3
activation energy 200 ± 4 kJ/mol

O=C([CH2:1]S)[CH:2]([O-])[c:3]1ccncc1>>O=[CH:2]/C([O-])=[CH:1]/S.c1c[cH:3]ccn1
broken C1-H4, C2-C3; formed C3-H4
activation energy 202 ± 4 kJ/mol

CP(C(C(=O)CCCO)[O-:1])[CH3:2]>>CP(C(C(=O)CCCO)[OH:1])[CH2-:2]
broken C2-H3; formed O1-H3
activation energy 79 ± 3 kJ/mol

CP(C)[CH:1](C(=O)CCCO)[O-:2]>>CP(C)/[C:1](=C(\[O-])CCCO)[OH:2]
broken C1-H3; formed O2-H3
activation energy 227 ± 3 kJ/mol

CP(C)C(C(=O)[CH2:1][CH2:3]CO)[O-:2]>>CP(C)C(C([O-])=[CH2:1])[O:2][CH2:3]CO
broken C1-C3; formed O2-C3
activation energy 331 ± 3 kJ/mol

CP(C)C([C:2](=O)[CH2:1]CCO)[O-:3]>>CP(C)C([C-:2]=O)[O:3][CH2:1]CCO
broken C1-C2; formed C1-O3
activation energy 348 ± 3 kJ/mol